Easiest reactions found, calculated (gas phase, no zero-point energy; reactants and products apart; ±0.6 kcal/mol)

reaction, barrier, reaction energy (kcal/mol)
COC[C@@]1(F)N[C@@H]1C -> C[CH-]/[NH+]=C(/F)COC | 49.6 | 31.4
COC[C@@]1(F)N[C@@H]1C -> COCC1=NC1C.F | 59.0 | 23.1
COC[C@@]1(F)N[C@@H]1C -> C=CC(N)(F)COC | 68.4 | -13.4
COC[C@@]1(F)N[C@@H]1C -> COCC(=N)C(C)F | 68.9 | -14.2
COC[C@@]1(F)N[C@@H]1C -> CO/C=C(\F)C(C)N | 76.9 | -4.3
C1=C(Oc2ccccc2)C1.C=CC(=C)C -> C=CC(=C)CC1(Oc2ccccc2)CC1 | 21.6 | -51.3